Easiest reactions found, calculated (gas phase, electronic energies; reactants and products apart; from a machine-learned potential)

CS.Cl[SiH2]c1ccc(Cl)cc1

| product | barrier (kJ/mol) | reaction energy (kJ/mol) |
|---|---|---|
| CS[SiH](Cl)c1ccc(Cl)cc1.[H][H] | 199 ± 3 | -57 ± 3 |
| CSC1CC(Cl)=CC=C1[SiH2]Cl | 233 ± 3 | 31 ± 3 |
| CSC1(Cl)C=CC([SiH2]Cl)=CC1 | 241 ± 9 | 41 ± 3 |
| CS[C@H]1C=C([SiH2]Cl)C=C[C@@H]1Cl | 250 ± 9 | 37 ± 3 |
| CSC1CC([SiH2]Cl)=CC=C1Cl | 253 ± 9 | 31 ± 3 |
| SC[C@@]1(Cl)C=C[C@H]([SiH2]Cl)C=C1 | 305 ± 3 | 30 ± 3 |
| SC[C@@]1([SiH2]Cl)C=C[C@H](Cl)C=C1 | 322 ± 3 | 41 ± 3 |